Lowest calculated barriers found (gas phase, no zero-point energy; products apart; closed-shell steps only; from a machine-learned potential)

Start: NC(=O)CC#Cc1ccc(N)cc1

| product | barrier (kJ/mol) | reaction energy (kJ/mol) |
|---|---|---|
| NC1=C[C@H]2NC(=O)CC#C[C@@H]2C=C1 | 421 ± 4 | 222 ± 4 |

* * *

Start: OCC#CC(F)F

| product | barrier (kJ/mol) | reaction energy (kJ/mol) |
|---|---|---|
| OCC(F)=C=CF | 265 ± 2 | 28 ± 2 |
| C=C=C(O)C(F)F | 296 ± 2 | -24 ± 2 |
| F.OC=C=C=CF | 316 ± 2 | 91 ± 2 |
| C=C=C=C(F)F.O | 329 ± 2 | 90 ± 2 |
| FC(F)/C=C1\CO1 | 340 ± 2 | 0 ± 2 |
| OC=C=C=C(F)F.[H][H] | 342 ± 2 | 192 ± 2 |

* * *

Start: CC#CC#CC

| product | barrier (kJ/mol) | reaction energy (kJ/mol) |
|---|---|---|
| CC#CC1=CC1 | 321 ± 1 | 104 ± 1 |